[1,3] hydrogen shift: 18 computed examples (gas phase, no zero-point energy; closed-shell steps only; from a machine-learned potential)

(reaction energy; kJ/mol)
[BH3-][N+](=C)CCO>>BN(C)CCO  -111 ± 2
CB(N)N1NCCC1=O>>CB(N)N1NCC=C1O  114 ± 3
CC1=C(O)NOCC1>>CC1CCONC1=O  -74 ± 2
CC(Cl)/C(N)=N/C(N)=O>>CC(Cl)/C(N)=N/C(=N)O  82 ± 3
OC1=N[C@@H]2N[C@]2(O)S1>>O=C1N[C@@H]2N[C@]2(O)S1  -49 ± 2
CC(=O)C1CC=NCN1N>>C/C(O)=C1/CC=NCN1N  52 ± 3
CO/C=C/CC(C=N)C(C)=O>>CO/C=C/C/C(C=N)=C(/C)O  29 ± 3
C=C(O)OC(OC)C(C)(C)C>>COC(OC(C)=O)C(C)(C)C  -113 ± 2
CNN1COC(=O)C1C>>CNN1COC(O)=C1C  108 ± 3
NP1C(=S)C2CN=C1C2>>NP1C2=NCC(=C1S)C2  199 ± 3
COCC(=O)/C=C(\[O-])CCN>>COCC(=O)C/C([O-])=C\CN  83 ± 3
C=CCC(=O)CCC>>C=C/C=C(\O)CCC  23 ± 1
C#COC(C)P(Br)C(=O)S>>C#COC(C)P(Br)C(O)=S  18 ± 3
C=C(S)CC=N>>CC(=S)CC=N  -15 ± 2
N=C1OCC1C(N)=S>>N=C(S)C1COC1=N  63 ± 2
C[C@@H]1/C(=N\[SiH3])CC[C@@]1(C)Cl>>C[C@@H]1C(N[SiH3])=CC[C@@]1(C)Cl  -2 ± 3
COC(=O)C(C)CCF>>CO/C(O)=C(\C)CCF  119 ± 3
O/N=C1\CCCC=C1S>>O/N=C1\CCCCC1=S  18 ± 3